Computed reactions and their energies (electronic energies, gas phase; reactants and products apart; closed-shell steps only)

# COO.P
* CO.O=[PH3], energy change -71.3 ± 0.3 kcal/mol
# CCCC(C)([SiH3])S
* CCCC(C)[SiH2]S, energy change -24.6 ± 0.5 kcal/mol
* CC/C=C(\C)[SiH3].S, energy change +19.1 ± 0.5 kcal/mol  (loss of hydrogen sulfide)
* CCCC(C)=S.[SiH4], energy change +23.9 ± 0.5 kcal/mol
* CCCC(C)=[SiH2].S, energy change +39.1 ± 0.5 kcal/mol  (loss of hydrogen sulfide)
* C.CCCC([SiH3])=S, energy change +18.3 ± 0.5 kcal/mol  (loss of methane)
* CCCC([SiH3])CS, energy change +2.7 ± 0.5 kcal/mol
# CCC1(N)CCNC1
* CCC1=CNCC1.N, energy change +10.2 ± 0.6 kcal/mol  (loss of ammonia)
* CCC1(N)[CH-]C[NH2+]C1, energy change +67.2 ± 0.6 kcal/mol  (hydrogen shift)
* CCC1=CCNC1.N, energy change +13.6 ± 0.6 kcal/mol  (loss of ammonia)
* CCC(N)(C=N)CC, energy change +2.5 ± 0.6 kcal/mol
* CCC(=N)CCNC, energy change +7.7 ± 0.6 kcal/mol
* C=NCCC(N)CC, energy change +11.7 ± 0.6 kcal/mol
* CC[C@H]1CNC[C@H]1N, energy change +0.7 ± 0.6 kcal/mol